Calculated reaction path (gas phase, electronic energies; from a machine-learned potential, ±4 kJ/mol)

O=C(C#CCl)C1CC=N1 → O=C=C=C(Cl)C1CC=N1 ([3,3] sigmatropic shift)

Reactant (Å):
O 1.70 -0.93 1.77
C 0.76 -0.51 1.12
C -0.15 0.49 1.66
C -0.91 1.33 2.07
Cl -1.93 2.47 2.65
C 0.51 -0.94 -0.30
C 0.54 0.21 -1.35
C -0.89 -0.21 -1.50
N -0.93 -1.16 -0.64
H 1.13 -1.80 -0.52
H 1.20 0.04 -2.21
H 0.71 1.21 -0.96
H -1.71 0.13 -2.13

Transition state (Å), 130 kJ/mol above it:
O 1.77 -1.21 1.80
C 0.90 -0.59 1.25
C 0.05 0.49 1.67
C -0.94 0.93 1.00
Cl -2.24 1.96 1.22
C 0.55 -0.97 -0.32
C 0.54 0.36 -1.11
C -0.93 0.22 -0.73
N -0.85 -1.12 -0.50
H 1.20 -1.82 -0.52
H 0.68 0.17 -2.17
H 1.12 1.21 -0.78
H -1.82 0.70 -1.14

Product (Å), at -45 kJ/mol:
O 0.99 -1.38 3.05
C 0.48 -0.52 2.47
C -0.07 0.59 2.03
C -0.61 0.91 0.87
Cl -1.26 2.51 0.61
C 0.67 -1.02 -1.20
C 0.26 0.39 -1.51
C -0.74 0.07 -0.36
N -0.13 -1.28 -0.23
H 1.41 -1.69 -1.62
H -0.18 0.58 -2.49
H 0.99 1.16 -1.28
H -1.78 0.02 -0.67

Bond lengths, start to saddle to product (Å; atoms in order): C2–C6 1.51, 1.65, 3.71; C4–C8 3.89, 1.87, 1.49


O=C(O)C/C=N/C(=O)Cc1ccc(F)cc1 → O=C(O)C/C=N/C(=O)/C=C1/C=CC(F)=CC1 (hydrogen shift)

Reactant (Å):
C 2.05 -0.23 1.14
C 1.80 1.24 0.89
O 2.59 1.98 0.37
N 0.55 1.69 1.36
C -0.42 1.80 0.55
C 1.45 -1.02 -0.00
C 2.17 -1.22 -1.18
C 1.60 -1.89 -2.26
C 0.31 -2.35 -2.14
F -0.25 -3.00 -3.18
C -0.44 -2.17 -0.99
C 0.14 -1.51 0.08
C -1.75 2.31 1.02
C -2.83 1.28 0.86
O -2.67 0.15 0.49
O -4.03 1.78 1.19
H 1.61 -0.53 2.08
H 3.13 -0.38 1.18
H -0.33 1.54 -0.51
H 3.18 -0.83 -1.26
H 2.15 -2.05 -3.17
H -1.46 -2.53 -0.94
H -0.44 -1.35 0.98
H -2.04 3.20 0.46
H -1.68 2.59 2.07
H -4.67 1.06 1.08

Transition state (Å), 406 kJ/mol above it:
C 1.99 -0.14 1.14
C 1.61 1.19 0.55
O 2.11 1.75 -0.40
N 0.50 1.73 1.25
C -0.56 1.80 0.55
C 1.50 -1.22 0.33
C 2.40 -1.33 -0.78
C 1.86 -1.68 -2.06
C 0.55 -2.07 -2.09
F -0.01 -2.43 -3.25
C -0.26 -2.19 -0.94
C 0.21 -1.78 0.29
C -1.85 2.30 1.11
C -2.96 1.31 0.87
O -2.81 0.19 0.45
O -4.16 1.83 1.18
H 1.82 -0.16 2.22
H 2.97 -0.22 -0.16
H -0.58 1.47 -0.49
H 3.38 -1.74 -0.55
H 2.45 -1.70 -2.97
H -1.29 -2.51 -1.06
H -0.44 -1.72 1.15
H -2.13 3.25 0.65
H -1.76 2.48 2.18
H -4.81 1.13 1.01

Product (Å), at 112 kJ/mol:
C 0.40 -0.74 0.44
C 0.64 0.69 0.27
O 1.28 1.20 -0.63
N 0.08 1.48 1.32
C -0.64 2.46 0.96
C 0.79 -1.69 -0.44
C 1.57 -1.38 -1.70
C 1.90 -2.56 -2.55
C 1.53 -3.79 -2.19
F 1.82 -4.86 -2.95
C 0.80 -4.07 -0.98
C 0.45 -3.07 -0.15
C -1.20 3.41 1.96
C -2.68 3.61 1.77
O -3.36 3.11 0.92
O -3.18 4.44 2.71
H -0.14 -1.03 1.33
H 1.02 -0.64 -2.28
H -0.87 2.64 -0.10
H 2.49 -0.86 -1.42
H 2.44 -2.41 -3.47
H 0.54 -5.10 -0.76
H -0.10 -3.27 0.76
H -0.72 4.39 1.84
H -1.00 3.07 2.97
H -4.13 4.52 2.54

Changing bonds at start, saddle and product (Å; atoms numbered as listed): C1–H18 1.09, 1.63, 2.80; C7–H18 2.68, 1.39, 1.09